Calculated barriers (electronic energies, gas phase; relative to separate molecules; ±3 kJ/mol)

**C=COC.CC(=O)/C=C/C(C)=O**

| product | barrier (kJ/mol) |
|---|---|
| CO[C@H]1C[C@@H](C(C)=O)C=C(C)O1 | 81 |
| CO[C@H]1COC(C)=C[C@H]1C(C)=O | 129 |
| CO[C@H]1C[C@@]1(/C=C(/C)O)C(C)=O | 197 |

**C=COC.CC(=O)/C=C/CCO**

| product | barrier (kJ/mol) |
|---|---|
| CO[C@H](C)[C@H](/C=C/CO)C(C)=O | 152 |
| CO[C@H](C)[C@@H](/C=C/CO)C(C)=O | 157 |
| CC(=O)[C@H](C)[C@@H](CC=O)CCO | 266 |
| COCCOC(C)=C=CCCO | 271 |

**C=CC(=O)CBr.C=COC**

| product | barrier (kJ/mol) |
|---|---|
| COC1CCC=C(CBr)O1 | 91 |
| COC1CC=C(CBr)OC1 | 122 |
| C=C/C(=C\Br)OC(C)OC | 151 |
| C=C=C(CBr)OC(C)OC | 198 |
| C=COCC/C=C(\O)CBr | 211 |
| C=C(C/C=C(/O)CBr)OC | 348 |

**C=CC(=O)CCO.C=COC**

| product | barrier (kJ/mol) |
|---|---|
| COC1CC=C(CCO)OC1 | 141 |
| C=C/C(=C/CO)OC(C)OC | 151 |
| C=COCC/C=C(\O)CCO | 248 |
| C=C=C(CCO)OCCOC | 267 |
| C=CC(=O)CCOCCOC | 281 |

**C=C/C=C\C(C)=O.C=COC**

| product | barrier (kJ/mol) |
|---|---|
| C=C[C@H]1C=C(C)O[C@@H](OC)C1 | 113 |

**C=CC(=O)CC(F)F.CN**

| product | barrier (kJ/mol) |
|---|---|
| CNC/C=C(\O)CC(F)F | 37 |
| C=CC(O)(CC(F)F)NC | 116 |
| NCC/C=C(\O)CC(F)F | 212 |

**C=CC(=O)CN(C)C.CN**

| product | barrier (kJ/mol) |
|---|---|
| C=CC(O)(CN(C)C)NC | 132 |
| CN(C)C/C(O)=C/CCN | 216 |

**CC(=O)/C=C\C=O.CN**

| product | barrier (kJ/mol) |
|---|---|
| CNC(/C=C\O)C(C)=O | 65 |
| CNC(O)/C=C\C(C)=O | 94 |
| CNC(C)(O)/C=C\C=O | 144 |
| C/C(O)=C/C(C=O)CN | 169 |